[4+2] cycloaddition: 6 computed examples (electronic energies, gas phase; relative to separate molecules; ±0.7 kcal/mol)

barrier, reaction energy in kcal/mol
C=C(S)C(C)=N.O=C1C=C1>>CC1=C(S)COC2(C=C2)N1  26.2  -12.9
C=CC=C=NC.O=c1ncc(=S)oo1>>C=C/C=C1\OC2=NC(C(=S)OO2)N1C  33.8  27.3
C=C=C=C(N)Br.C=NOCC=O>>NC1(Br)C#CCN(OCC=O)C1  34.8  5.2
C=CF.O=C=C=C(F)Cl>>F[C@@H]1C[C@@](F)(Cl)C#CO1  44.7  22.3
C=CF.O=C=C=C(F)Cl>>F[C@@H]1COC#C[C@@]1(F)Cl  48.3  27.6
C=CF.O=C=C=C(F)Cl>>F[C@@H]1COC#C[C@]1(F)Cl  49.9  27.9